Computed reactions and their energies (electronic energies, gas phase; reactants and products apart; from a machine-learned potential)

C[C@]12OC[C@H]1NO2
  CC(=O)OCC=N   ΔE -305 ± 2 kJ/mol
  C=O.CC1=CNO1   ΔE 78 ± 2 kJ/mol

* * *

CS.O=CC1CCC1
  CSC(O)C1CCC1   ΔE -65 ± 2 kJ/mol
  CSOCC1CCC1   ΔE 15 ± 2 kJ/mol

* * *

CS.O=COC(F)(F)F
  CSC=O.OC(F)(F)F   ΔE -29 ± 3 kJ/mol
  CSC(O)OC(F)(F)F   ΔE -25 ± 3 kJ/mol
  O=CCS.OC(F)(F)F   ΔE 4 ± 3 kJ/mol
  OC(CS)OC(F)(F)F   ΔE -50 ± 3 kJ/mol

* * *

C=C(C#CCl)C(C)(C)O
  C=C=C=CCl.CC(C)=O   ΔE 65 ± 3 kJ/mol
  C=C(C)O.C=C=C=CCl   ΔE 111 ± 3 kJ/mol
  C=C1/C(=C\Cl)OC1(C)C   ΔE -57 ± 3 kJ/mol
  C=C(C)C(=C)C#CCl.O   ΔE 53 ± 3 kJ/mol
  C=C1C(Cl)=COC1(C)C   ΔE -144 ± 3 kJ/mol
  C[C@@]1(C#CCl)C[C@]1(C)O   ΔE 42 ± 3 kJ/mol
  C=CC#CCl.CC(C)=O   ΔE 52 ± 3 kJ/mol
  C.C=C(C#CCl)C(C)=O   ΔE 34 ± 3 kJ/mol
  CC1=C=C(Cl)OC1(C)C   ΔE 53 ± 3 kJ/mol

* * *

C=C(C)C=O.c1ccoc1
  CC1=CO[C@H]2C=CO[C@H]2C1   ΔE -34 ± 2 kJ/mol
  C=C(C)[C@H]1O[C@@H]2C=C[C@H]1O2   ΔE 28 ± 2 kJ/mol
  C/C(=C/O)Cc1ccoc1   ΔE -56 ± 2 kJ/mol
  CC(=C=O)CC1CC=CO1   ΔE -12 ± 2 kJ/mol

* * *

C=CC(=C)C.Oc1ccco1
  CC(C)=CCC1C=CC(=O)O1   ΔE -161 ± 2 kJ/mol
  C=C(C)CCC1C=COC1=O   ΔE -131 ± 2 kJ/mol

* * *

C=C(O)C1(SCC)NS1
  C=C(O)/C(=[NH+]/[S-])SCC   ΔE -35 ± 3 kJ/mol
  C=C(O)C(=S)NSCC   ΔE -95 ± 3 kJ/mol
  CCSC1(C(C)=O)NS1   ΔE -48 ± 3 kJ/mol

* * *

CB(P)OC=S.O=CC1=CCS1
  CB(P)OCSC1CSC1=C=O   ΔE -53 ± 4 kJ/mol